Loss of formaldehyde, calculated barrier and reaction energy (electronic energies, gas phase; products apart; closed-shell steps only)

barrier, reaction energy in kcal/mol
- C=C[C@@]1(NCO)O[C@@H]1O → C=C[C@@]1(N)O[C@@H]1O.C=O: 39.7 ± 0.7, 16.4 ± 0.6
- CC(=O)OCCl → C=O.CC(=O)Cl: 47.0 ± 0.4, 23.6 ± 0.4
- CC(C=C=O)CO → C=O.CCC=C=O: 92.5 ± 0.3, 19.9 ± 0.3
- C=C(S/C=C\N)C(C)(O)CO → C/C(O)=C(\C)S/C=C\N.C=O: 35.2 ± 0.8, 15.5 ± 0.8
- CC#CCOC(C)=O → C=O.CC#CC(C)=O: 78.7 ± 0.3, 30.7 ± 0.3
- COC(C)(C#N)C(S)S → C=O.CC(=C=N)C(S)S: 62.3 ± 0.6, 35.2 ± 0.6